Computed reactions, easiest found (gas phase, no zero-point energy; reactants and products apart; closed-shell steps only)

{"reactant": "CCC1CNCN1C", "reactions_ev": [{"product": "C=NCC(CC)NC", "barrier": 2.66, "reaction_energy": 0.46, "error": 0.02}, {"product": "C[CH-]C1CNC[NH+]1C", "barrier": 3.08, "reaction_energy": 3.03, "error": 0.02, "type": "[1,3] hydrogen shift"}, {"product": "C=NCN(C)CCC", "barrier": 4.49, "reaction_energy": 0.67, "error": 0.03}, {"product": "CC1CNCN(C)C1", "barrier": 5.11, "reaction_energy": -0.21, "error": 0.03}]}

* * *

{"reactant": "S=NP1=[NH+]CC=1[S-]", "reactions_ev": [{"product": "S=C=CN/P=N\\S", "barrier": 1.2, "reaction_energy": -0.56, "error": 0.09}, {"product": "S=C1CNSN=P1", "barrier": 1.44, "reaction_energy": -1.07, "error": 0.09, "type": "[1,3] shift of a group"}, {"product": "N1SSC2=P13NC23", "barrier": 1.5, "reaction_energy": -0.96, "error": 0.09}]}

* * *

{"reactant": "C#CCNC(=O)NB(O)O", "reactions_ev": [{"product": "C#CCN/C(O)=N\\B(O)O", "barrier": 2.38, "reaction_energy": 1.05, "error": 0.03, "type": "[1,3] hydrogen shift"}, {"product": "C=C=COC(=N)NB(O)O", "barrier": 2.39, "reaction_energy": 0.87, "error": 0.03, "type": "[3,3] sigmatropic shift"}, {"product": "C#CCN.O=C=NB(O)O", "barrier": 2.48, "reaction_energy": 1.13, "error": 0.03}, {"product": "C#CC/N=C(\\[O-])[NH2+]B(O)O", "barrier": 2.59, "reaction_energy": 1.78, "error": 0.03, "type": "[1,3] hydrogen shift"}, {"product": "C=C1CN1C(=O)NB(O)O", "barrier": 3.38, "reaction_energy": 0.41, "error": 0.03}, {"product": "C#C.C=NC(=O)NB(O)O", "barrier": 3.72, "reaction_energy": 1.28, "error": 0.03, "type": "loss of acetylene"}]}

* * *

{"reactant": "O=C1OC(Cl)O1", "reactions_ev": [{"product": "O=C=O.O=CCl", "barrier": 1.19, "reaction_energy": -1.02, "error": 0.02, "type": "retro-[2+2] cycloaddition"}, {"product": "O=C(Cl)O[C]O", "barrier": 5.07, "reaction_energy": 1.54, "error": 0.02}]}

* * *

{"reactant": "BN(C)CCl.[SiH3]/C=C/C=S", "reactions_ev": [{"product": "CN(BS/C=C\\C[SiH3])CCl", "barrier": 0.46, "reaction_energy": -1.88, "error": 0.03, "type": "addition"}, {"product": "CN(BSC/C=C/[SiH3])CCl", "barrier": 0.81, "reaction_energy": -1.85, "error": 0.03, "type": "addition"}, {"product": "CN(BC([SiH3])/C=C\\S)CCl", "barrier": 0.94, "reaction_energy": -1.33, "error": 0.03, "type": "addition"}, {"product": "CN(BC([SiH3])CC=S)CCl", "barrier": 1.04, "reaction_energy": -1.22, "error": 0.03, "type": "addition"}, {"product": "BN(CCl)CS/C=C\\C[SiH3]", "barrier": 2.01, "reaction_energy": -0.91, "error": 0.09, "type": "addition"}]}

* * *

{"reactant": "CC1=CCN1OC(C)(C)C", "reactions_ev": [{"product": "C=C/C(C)=N/OC(C)(C)C", "barrier": 0.83, "reaction_energy": -1.07, "error": 0.03, "type": "ring opening"}, {"product": "CC(C)(C)O.CC1=CC=N1", "barrier": 2.3, "reaction_energy": 0.61, "error": 0.09}]}